Partners for CC(Br)CCO: lowest computed barriers found (electronic energies, gas phase; reactants and products apart; closed-shell steps only)

| partner | products | barrier (kcal/mol) | reaction energy (kcal/mol) |
|---|---|---|---|
| hydroxyborane | CC(Br)CCOBO.[H][H] | 25 ± 1 | -28 ± 1 |
| hydrogen bromide | CC(Br)CCBr.O | 46 ± 1 | -9 ± 1 |
| 1-methoxybutadiene | C/C=C\[C@@H](OC)[C@@](C)(Br)CCO | 54 ± 2 | -17 ± 1 |
| hydrogen cyanide | CC(Br)CCOC=N | 55 ± 1 | -12 ± 1 |
| methanethiol | CSCCC(C)Br.O | 65 ± 1 | -11 ± 1 |
| boron trifluoride | F.OCCC(Br)CB(F)F | 66 ± 1 | 33 ± 1 |